Partners for CC(=O)OC(C)=O: lowest calculated barriers found (gas phase, electronic energies; reactants and products apart)

| partner | products | barrier (kcal/mol) | reaction energy (kcal/mol) |
|---|---|---|---|
| formaldehyde oxide | CC(=O)OC1(C)OCOO1 | -7.5 ± 0.4 | -48.6 ± 0.4 |
| dimethylborane | CB(C)OC(C)OC(C)=O | 6.4 ± 0.7 | -50.5 ± 0.7 |
| hydroxylamine | CC(=O)NO.CC(=O)O | 11.6 ± 0.6 | -13.4 ± 0.6 |
| methyl hydroperoxide | CC(=O)O.COOC(C)=O | 15.1 ± 0.4 | -12.8 ± 0.4 |
| hydrogen bromide | CC(=O)OC(C)(O)Br | 22.9 ± 0.6 | -7.3 ± 0.6 |
| methyl azide | CC(=O)OC1(C)ON=NN1C | 24.8 ± 0.8 | 6.0 ± 0.8 |
| hydrogen chloride | CC(=O)Cl.CC(=O)O | 25.0 ± 0.6 | -3.0 ± 0.6 |
| performic acid | CC(=O)OC(OO)OC(C)=O | 27.0 ± 0.5 | -7.7 ± 0.4 |
| methylamine | CNC(C)(O)OC(C)=O | 28.3 ± 0.6 | -11.2 ± 0.6 |
| silane | CC(=O)O[SiH3].CC=O | 31.6 ± 0.6 | -24.6 ± 0.6 |
| ethanol | CCOC(C)(O)OC(C)=O | 34.5 ± 0.4 | -12.9 ± 0.4 |
| phenol | CC(=O)OC(C)(O)Oc1ccccc1 | 38.1 ± 0.6 | -7.4 ± 0.6 |
| imidazole | CC(=O)O[C@](C)(O)[C@@H]1C=NC=N1 | 43.2 ± 0.8 | 3.8 ± 0.8 |
| phosphine | CC(=O)OC(C)(O)P | 44.8 ± 0.6 | -7.4 ± 0.6 |
| methyl vinyl ether | C=C(OCCOC)OC(C)=O | 50.3 ± 0.4 | 10.2 ± 0.4 |
| 1-methoxybutadiene | C=C(OCC/C=C/OC)OC(C)=O | 50.6 ± 0.6 | 7.4 ± 0.5 |